[1,3] shift of a group: 15 computed examples (gas phase, electronic energies; closed-shell steps only)

reaction energy, barrier in kJ/mol
- CC/C=C(\CCO)OC(F)=S → CCC(C(=O)CCO)C(F)=S: -58 ± 3, 211 ± 3
- CC(=O)SC=N → CC(=S)OC=N: +36 ± 2, 177 ± 2
- CN(N)C(=O)C(C)(O)O → C/N=C(/ON)C(C)(O)O: +148 ± 3, 332 ± 3
- NC1[SiH2]OCCC1=O → N/C=C1/CCO[SiH2]O1: -74 ± 2, 146 ± 2
- CC1(Cl)OCC=C1F → CC1=C(F)C(Cl)CO1: +9 ± 2, 140 ± 2
- CCC(Br)(ON)C(C)=C(C)C → CC/C(ON)=C(/C)C(C)(C)Br: +8 ± 3, 107 ± 3
- O[C]C1=NS1 → OC1=NC1=S: -234 ± 1, 97 ± 9
- COC(=O)N(C)O → COC(=NO)OC: +101 ± 2, 335 ± 2
- CCC(C)(Br)C#CN → CCC(C)=C=C(N)Br: -7 ± 2, 123 ± 2
- C#C[C@@]1(CC)O[C@H]1F → CCC1=C=COC1F: +85 ± 2, 241 ± 3
- COC=C=COC → CO/C=C(\C)C=O: -172 ± 1, 266 ± 1
- N=CO[SiH]=[PH]1C=N1 → N=CO[SiH-]N1C=[PH+]1: -32 ± 2, 27 ± 2
- NN1C=C1Cl → NC1N=C1Cl: -239 ± 2, 148 ± 1
- N#CC(=O)C1(Cl)N=CCO1 → N#CC(=O)C1=NC(Cl)CO1: -23 ± 3, 173 ± 3
- C[SiH](C)C(O)C#CNS → C[SiH](C)C=C=C(O)NS: -56 ± 3, 258 ± 3